Computed activation energies (electronic energies, gas phase; relative to separate molecules; closed-shell steps only)

N=C/C=N\O
* N/C=C\N=O, barrier 9.1 ± 0.3 kcal/mol  ([1,5] hydrogen shift)
* N=C=CN=O.[H][H], barrier 77.8 ± 0.3 kcal/mol  (loss of hydrogen)
* N=C[C]NO, barrier 79.7 ± 0.3 kcal/mol  ([1,2] hydrogen shift)
* N=CC(=N)O, barrier 93.3 ± 0.4 kcal/mol

---

FC1=CSCC1F
* F.Fc1ccsc1, barrier 47.1 ± 0.5 kcal/mol  (loss of hydrogen fluoride)
* F[C@H]1C[C@@]1(F)C=S, barrier 64.5 ± 2.1 kcal/mol  ([1,3] shift of a group)
* F[C@H]1C[C@]1(F)C=S, barrier 66.4 ± 2.1 kcal/mol  ([1,3] shift of a group)
* F[C@H]1CS[C][C@H]1F, barrier 67.3 ± 0.5 kcal/mol  ([1,2] hydrogen shift)
* C/C(F)=C(/F)C=S, barrier 77.9 ± 0.5 kcal/mol
* C=C(F)C(F)C=S, barrier 84.1 ± 0.5 kcal/mol
* F[C@H]1[C@H]2SC[C@@]12F, barrier 100.7 ± 2.1 kcal/mol

---

C=N[C@](C)(N)[C@H](N)CC
* C=NC(C)N.CCC=N, barrier 96.9 ± 0.7 kcal/mol
* C[C@H]1CN[C@](C)(N)[C@@H]1N, barrier 97.1 ± 0.6 kcal/mol
* C.C=NC(=N)C(N)CC, barrier 102.8 ± 0.6 kcal/mol  (loss of methane)

---

C[C@H]1[C@H](C)C1(O)O[C@H](C)O
* CC(O)O.C[C@@H]1C(=O)[C@H]1C, barrier 53.1 ± 0.4 kcal/mol
* CC[C@H](C)C(=O)O[C@H](C)O, barrier 57.1 ± 0.4 kcal/mol

---

C[PH]#[N+]/C(N)=C(/[O-])CS
* CPN1C(=N)C1(O)CS, barrier 51.8 ± 0.6 kcal/mol
* CPNC(=N)C(=O)CS, barrier 56.2 ± 0.6 kcal/mol  ([1,3] hydrogen shift)
* C.N=C(N=P)C(=O)CS, barrier 58.5 ± 0.6 kcal/mol  (loss of methane)
* CP/N=C\N.O=C1CS1, barrier 67.5 ± 0.6 kcal/mol

---

C=C1CN1C(=O)F
* O=C(F)N=C1CC1, barrier 36.6 ± 2.1 kcal/mol  ([1,3] shift of a group)
* C=C1COC(F)=N1, barrier 38.7 ± 0.5 kcal/mol  ([1,3] shift of a group)
* C=C(F)CN=C=O, barrier 54.8 ± 0.5 kcal/mol
* C=C=C/N=C(\O)F, barrier 57.8 ± 0.5 kcal/mol
* C#CCNC(=O)F, barrier 66.1 ± 0.5 kcal/mol
* O=C(F)CC1=NC1, barrier 70.3 ± 0.5 kcal/mol  ([1,3] shift of a group)

---

CC(N)N(C)/C=C\F
* C/N=C/CF.CC=N, barrier 44.9 ± 0.6 kcal/mol
* C/N=C\CF.CC=N, barrier 52.8 ± 0.6 kcal/mol
* CC=N.CN/C=C\F, barrier 59.4 ± 0.6 kcal/mol
* C.CN(C=N)/C=C\F, barrier 84.3 ± 0.6 kcal/mol  (loss of methane)

---

NC/C=C\NO.O=C1NSCO1
* NCC/C=[NH+]/[O-].OC1=NSCO1, barrier 14.0 ± 0.8 kcal/mol
* NC[C@H](/C=N/O)[C@]1(O)NSCO1, barrier 24.2 ± 0.9 kcal/mol  (addition)

---

CCC1=C(NO)[C@H]2C[C@@H]12
* CCC1=CCC=C1NO, barrier 30.3 ± 2.1 kcal/mol  (ring opening)
* CC[C@@]1(O)C(=N)[C@H]2C[C@H]21, barrier 36.0 ± 2.1 kcal/mol  ([1,3] shift of a group)
* C/C=C1/C(=N)[C@H]2C[C@@H]12.O, barrier 37.3 ± 2.2 kcal/mol  (loss of water)
* C=C1C=C(CC)C1NO, barrier 63.7 ± 0.6 kcal/mol
* C=C1C=C(NO)C1CC, barrier 63.9 ± 2.1 kcal/mol
* C/C=C1\CCC=C1NO, barrier 66.2 ± 0.8 kcal/mol

---

O=C(Cl)C1CP1
* Cl.O=C1C2CP12, barrier 46.7 ± 0.4 kcal/mol  (loss of hydrogen chloride)
* Cl.O=C=C1CP1, barrier 47.1 ± 0.4 kcal/mol  (loss of hydrogen chloride)
* O[C@]1(Cl)[C@@H]2CP21, barrier 48.7 ± 0.4 kcal/mol
* C=[PH]=CC(=O)Cl, barrier 57.2 ± 2.0 kcal/mol  (ring opening)
* C=CC(=O)PCl, barrier 71.6 ± 0.5 kcal/mol
* O/C(Cl)=C1/CP1, barrier 75.0 ± 0.4 kcal/mol  ([1,3] hydrogen shift)

---

CC[C@]1(O)O[C@@H]1C
* CCC(=O)C(C)O, barrier 35.8 ± 0.3 kcal/mol
* CCOC(=O)CC, barrier 65.4 ± 0.3 kcal/mol

---

CSC[C@H]1SC[C@H]1C
* C/C=C\CSC.C=S, barrier 58.1 ± 2.1 kcal/mol  (retro-[2+2] cycloaddition)
* CS/C=C/C(C)CS, barrier 58.1 ± 2.1 kcal/mol
* C=CC.CSCC=S, barrier 61.5 ± 2.1 kcal/mol  (retro-[2+2] cycloaddition)